Computed reactions, easiest found (gas phase, electronic energies; reactants and products apart; closed-shell steps only)

Start: C/C=N\C(Br)C#CBr
- Br.C=C/N=C/C#CBr: activation energy 141 ± 2 kJ/mol   energy change 56 ± 2 kJ/mol
- C/C=N\C=C(\Br)[C]Br: activation energy 163 ± 2 kJ/mol   energy change 98 ± 2 kJ/mol
- C=CN1/C(=C/Br)C1Br: activation energy 213 ± 3 kJ/mol   energy change 14 ± 2 kJ/mol
- CC1N=C(Br)C=C1Br: activation energy 269 ± 2 kJ/mol   energy change -212 ± 2 kJ/mol
Start: C/C=C1\OB1O.FC12CN1N2
- C/C=C1\O[B-]1(O)[NH+]1N2CC21F: activation energy -15 ± 3 kJ/mol   energy change -49 ± 3 kJ/mol
Start: CC/C=C(\Br)C(F)(Br)CCC
- CCC/C(F)=C(/Br)C(Br)CC: activation energy 162 ± 3 kJ/mol   energy change -3 ± 3 kJ/mol
- Br.CC/C=C(F)/C(Br)=C/CC: activation energy 192 ± 3 kJ/mol   energy change 67 ± 3 kJ/mol
- Br.C/C=C\C(Br)=C(/F)CCC: activation energy 214 ± 3 kJ/mol   energy change 76 ± 3 kJ/mol
- C=CC.CCC/C(Br)=C(\F)Br: activation energy 263 ± 3 kJ/mol   energy change 130 ± 3 kJ/mol
- CC/C=C(Br)/C(Br)=C\CC.F: activation energy 277 ± 3 kJ/mol   energy change 53 ± 3 kJ/mol
- CCCC(F)(Br)/C=C(\Br)CC: activation energy 358 ± 3 kJ/mol   energy change 0 ± 3 kJ/mol
Start: C=CC(C)C=O.CP1CCC1=O
- C/C(C=O)=C/CC1(O)CCP1C: activation energy 121 ± 4 kJ/mol   energy change -71 ± 4 kJ/mol
- C/C(C=O)=C\CC1(O)CCP1C: activation energy 133 ± 4 kJ/mol   energy change -75 ± 4 kJ/mol
- C/C(C=O)=C/COC1CCP1C: activation energy 176 ± 4 kJ/mol   energy change -14 ± 4 kJ/mol
- CC(C=O)CCOC1=CCP1C: activation energy 184 ± 4 kJ/mol   energy change -31 ± 4 kJ/mol
- C[C@H](C=O)[C@@H]1CC(=O)CCP1C: activation energy 193 ± 4 kJ/mol   energy change -173 ± 4 kJ/mol
- C[C@H](C=O)[C@@H]1CCCP(C)C1=O: activation energy 242 ± 4 kJ/mol   energy change -178 ± 4 kJ/mol
- C[C@H](C=O)[C@H](C)CP1CCC1=O: activation energy 362 ± 4 kJ/mol   energy change -100 ± 4 kJ/mol
Start: CCC1=C(N)C(F)OCC1=O
- C.C=C1C(=N)C(F)OCC1=O: activation energy 306 ± 3 kJ/mol   energy change 122 ± 3 kJ/mol
- CC[C@H]1C(=[NH2+])[C@H](F)OC=C1[O-]: activation energy 355 ± 3 kJ/mol   energy change 209 ± 9 kJ/mol
Start: CC#CCNC.NC(=O)N=S
- CNC=C=C(C)SNC(N)=O: activation energy 11 ± 9 kJ/mol   energy change -205 ± 9 kJ/mol
- C=[NH+]C/C(=C/C)S/N=C(\N)[O-]: activation energy 72 ± 9 kJ/mol   energy change -39 ± 9 kJ/mol